[1,5] hydrogen shift: 10 computed examples (gas phase, no zero-point energy; closed-shell steps only)

(reaction energy; eV)
- N#CC1=C(Cl)CCS1 → N=C=C1SCC=C1Cl: +1.06 ± 0.02
- NC1=CC=C=CC1=O → N=C1C=CC=CC1=O: -1.89 ± 0.09
- N/C(=C/O)C1=CC1 → NC(C=O)=C1CC1: -1.16 ± 0.02
- OC1=CCCC=C1S → OC1=C(S)C=CCC1: -0.20 ± 0.02
- CC(=C=C=CO)CCF → C=C(C#CCO)CCF: -0.14 ± 0.03
- C/N=C(\N)C(C=O)C(=S)PO → CNC(=[NH2+])C(C=O)/C([S-])=P/O: -0.25 ± 0.03
- NC#CC(=O)C1=CN/C1=N\O → NC#C/C(O)=C1C=NC/1=N\O: +0.36 ± 0.03
- C#C/C(C(=C)C)=C(/C)N → C=C=C(C(=C)C)C(=C)N: +0.20 ± 0.03
- CC1=C2COCC2=NC1 → CC1C=NC2=C1COC2: +0.28 ± 0.03
- C=C=NC(=S)C(C)=S → C#C/N=C(\S)C(C)=S: +0.28 ± 0.02